Easiest reactions found, calculated (gas phase, no zero-point energy; reactants and products apart)

reactant: C=NC1=CB1.NC1=CCNO1
product: C=NC1=[BH-][C@@H]1[C@@H]1CNOC1=[NH2+]
barrier: 18.8 ± 0.8 kcal/mol
reaction energy: 13.7 ± 0.8 kcal/mol

reactant: C=NC1=CB1.NC1=CCNO1
product: C=N[C@@H]1B[C@H]1[C@@H]1CNOC1=N
barrier: 31.8 ± 0.8 kcal/mol
reaction energy: -11.5 ± 0.8 kcal/mol

* * *

reactant: C=CO.NC(=O)CO
product: NC(O)(CO)CC=O
barrier: 23.4 ± 0.6 kcal/mol
reaction energy: -9.3 ± 0.6 kcal/mol

reactant: C=CO.NC(=O)CO
product: N/C(=C\O)OCCO
barrier: 54.7 ± 0.6 kcal/mol
reaction energy: 14.1 ± 0.6 kcal/mol

reactant: C=CO.NC(=O)CO
product: O=C(CO)NCCO
barrier: 77.5 ± 0.6 kcal/mol
reaction energy: -16.2 ± 0.6 kcal/mol

* * *

reactant: COCC(C)C(=N)O
product: COCC(C)C(N)=O
barrier: 34.2 ± 0.6 kcal/mol
reaction energy: -12.9 ± 0.6 kcal/mol

reactant: COCC(C)C(=N)O
product: COCC(C)C#N.O
barrier: 65.9 ± 0.6 kcal/mol
reaction energy: 8.8 ± 0.6 kcal/mol

reactant: COCC(C)C(=N)O
product: COCC(C)=C=N.O
barrier: 85.6 ± 0.6 kcal/mol
reaction energy: 35.5 ± 0.6 kcal/mol

reactant: COCC(C)C(=N)O
product: CCCOC.N=C=O
barrier: 85.8 ± 0.6 kcal/mol
reaction energy: 5.4 ± 0.6 kcal/mol

reactant: COCC(C)C(=N)O
product: COC/C(C)=C(\N)O
barrier: 90.7 ± 0.6 kcal/mol
reaction energy: 11.6 ± 0.6 kcal/mol

reactant: COCC(C)C(=N)O
product: CCCOC.N#CO
barrier: 107.8 ± 0.6 kcal/mol
reaction energy: 30.0 ± 0.6 kcal/mol

* * *

reactant: CC1=NC(=N)NCC1
product: CC1=NC(N)=NCC1
barrier: 46.6 ± 0.6 kcal/mol
reaction energy: -2.7 ± 0.6 kcal/mol

reactant: CC1=NC(=N)NCC1
product: CC1=CC[NH2+]C(=N)[N-]1
barrier: 57.4 ± 0.6 kcal/mol
reaction energy: 30.5 ± 0.6 kcal/mol

reactant: CC1=NC(=N)NCC1
product: CC(=N)CCNC#N
barrier: 64.7 ± 0.6 kcal/mol
reaction energy: 11.7 ± 0.6 kcal/mol

reactant: CC1=NC(=N)NCC1
product: C=C1CCNC(=N)N1
barrier: 68.1 ± 0.6 kcal/mol
reaction energy: 1.8 ± 0.6 kcal/mol

reactant: CC1=NC(=N)NCC1
product: C/C(CCN)=N/C#N
barrier: 72.0 ± 0.6 kcal/mol
reaction energy: 14.5 ± 0.6 kcal/mol

reactant: CC1=NC(=N)NCC1
product: CC1=CCNC(N)=N1
barrier: 75.6 ± 0.6 kcal/mol
reaction energy: -0.3 ± 0.6 kcal/mol

reactant: CC1=NC(=N)NCC1
product: CC1=[NH+]C(=N)[N-]CC1
barrier: 82.1 ± 0.6 kcal/mol
reaction energy: 32.3 ± 0.6 kcal/mol

* * *

reactant: C#CC/C=C/S.CC(=N)N=S
product: C#CC/C=C/SSNC(C)=N
barrier: 15.8 ± 2.1 kcal/mol
reaction energy: -50.5 ± 2.1 kcal/mol

* * *

reactant: CC(=O)OCC(N)=O.c1ccncc1
product: CC(=O)OCC(=N)OC1C=CC=CN1
barrier: 25.9 ± 1.0 kcal/mol
reaction energy: 19.1 ± 1.0 kcal/mol

reactant: CC(=O)OCC(N)=O.c1ccncc1
product: CC(=O)OCC(=O)NC1C=CC=CN1
barrier: 39.7 ± 1.0 kcal/mol
reaction energy: 6.7 ± 1.0 kcal/mol

reactant: CC(=O)OCC(N)=O.c1ccncc1
product: CC(=O)O[C@@H](C(N)=O)[C@H]1C=CCN=C1
barrier: 69.7 ± 1.0 kcal/mol
reaction energy: 10.0 ± 1.0 kcal/mol